Lowest calculated barriers found (gas phase, electronic energies; relative to separate molecules; products in contact; machine-learned potential)

C/N=C(N)/C(=C\S)SN

| product | barrier (kcal/mol) | reaction energy (kcal/mol) | kind |
|---|---|---|---|
| CN/C(N)=C(\C=S)SN | 3.7 ± 0.6 | -11.7 ± 0.6 | [1,5] hydrogen shift |


C#C[C@@]1(C)O[C@@H]1F

| product | barrier (kcal/mol) | reaction energy (kcal/mol) | kind |
|---|---|---|---|
| C#CC(C)(F)C=O | 47.7 ± 0.5 | -13.1 ± 0.5 |  |
| C#CC(=C)C(O)F | 53.3 ± 0.5 | -14.5 ± 0.5 |  |
| C#C[C-](C)/[O+]=C/F | 54.4 ± 2.1 | +43.8 ± 2.1 | ring opening |
| CC1=C=COC1F | 61.8 ± 0.5 | +20.5 ± 0.5 | [1,3] shift of a group |
| C#CC(F)C(C)=O | 69.9 ± 0.5 | -15.9 ± 0.5 |  |
| C=C=C(C)C(=O)F | 74.5 ± 0.5 | -39.1 ± 0.5 |  |


CC1(C)C2=CC21.OOSCCS

| product | barrier (kcal/mol) | reaction energy (kcal/mol) | kind |
|---|---|---|---|
| CC1(C)C=CC1[O-].O=[S+]CCS | 9.0 ± 0.9 | -67.5 ± 2.2 |  |